Calculated reactions (gas phase, no zero-point energy; relative to separate molecules; from a machine-learned potential)

**COC1=C(F)[SiH2]C1(C)P**

| product | barrier (kcal/mol) | kind |
|---|---|---|
| CO/C(C(F)=[SiH2])=C(\C)P | 43.0 ± 0.6 | ring opening |
| COC1=C(F)[SiH]=C1C.P | 74.5 ± 2.1 |  |

* * *

**C=CC(S)NN.FC1=COC2=C1C2**

| product | barrier (kcal/mol) | kind |
|---|---|---|
| NN/C(S)=C\C[C@@]12C[C@@H]1OC=C2F | 11.7 ± 0.9 | addition |
| C=C[C@@H](S)N(N)[C@H]1OC2=C(C2)[C@@H]1F | 48.2 ± 0.9 | addition |
| C=C[C@@H](S)NN[C@H]1OC2=C(C2)[C@@H]1F | 55.4 ± 0.9 | addition |

* * *

**C=C1COCN1.NCC=S**

| product | barrier (kcal/mol) | kind |
|---|---|---|
| NCCSCC1=COCN1 | 18.8 ± 0.7 | addition |
| CC1(S/C=C/N)COCN1 | 24.6 ± 0.7 | addition |
| N/C=C\SCC1COCN1 | 26.0 ± 0.7 | addition |
| N=C1COCC(CN)SC1 | 61.6 ± 0.8 |  |

* * *

**C=C=C(C)CNC**

| product | barrier (kcal/mol) | kind |
|---|---|---|
| C=NC.CC#CC | 47.9 ± 0.5 |  |
| C=CC(=C)C.C=N | 53.8 ± 0.5 |  |
| C=CC1(C)CN1C | 55.4 ± 2.1 |  |

* * *

**O[C@@]1(CS)N[Si@@]1(Cl)CF**

| product | barrier (kcal/mol) | kind |
|---|---|---|
| O/C(CS)=[NH+]\[Si-](Cl)CF | 36.3 ± 2.1 | ring opening |

* * *

**CN=C=C(F)C(=N)O**

| product | barrier (kcal/mol) | kind |
|---|---|---|
| CN=C=C(F)C(N)=O | 34.7 ± 0.6 | [1,3] hydrogen shift |
| C/N=C1/NC(O)=C1F | 40.8 ± 0.6 | ring closure (ring of 4) |
| CNC#CF.N=C=O | 49.2 ± 0.6 | loss of isocyanic acid |
| C=N[C]/C(F)=C(\N)O | 60.1 ± 0.6 | [1,6] hydrogen shift |
| C/N=C1\OC(=N)C1F | 61.5 ± 0.6 |  |
| CN=C=C(F)C#N.O | 70.5 ± 0.6 | loss of water |